Calculated relative energies of isomers, kcal/mol (electronic energies, gas phase; best shapes found)

NP1SCC1CP  0.0
N=PSCCCP  8.8 ± 0.5
N/P=C(\CP)CS  18.6 ± 0.5
N=PC(CP)CS  26.4 ± 0.5
[NH2+]=PC(CP)C[S-]  54.2 ± 2.1

CC1(F)CCCO1  0.0
CC(=O)CCCF  5.8 ± 0.5
C=CCC(C)(O)F  8.6 ± 0.5
C/C(F)=C/CCO  20.4 ± 0.5
C=C(F)CCCO  22.1 ± 0.5